Calculated relative energies of isomers, kcal/mol (gas phase, no zero-point energy; best shapes found; machine-learned potential)

C[C@@H]1CN2C[C@H](CN1)C(Cl)=N2 < C/C=N/CC1CN(C)N=C1Cl < C[C@@H]1CN2N=C(Cl)[C@@]2(C)CN1 < C[C@@H]1CN2C[C@H]([CH-][NH2+]1)C(Cl)=N2
0.0, 4.7 ± 0.8, 15.1 ± 0.8, 57.8 ± 0.8

C=C(F)/C=N/OC < C=C(F)C(C)N=O < CON1C=C(F)C1
0.0, 5.7 ± 0.5, 27.6 ± 0.5

N#CN1[C@@H]2CC(=S)[C@@]21C(=O)F < N#CN1[C]CC(=S)/C1=C(/O)F < N=C1N2[C@@]3(C(=O)F)C(=S)C[C@@]123 < C=C([S-])C1(C(=O)F)C=[N+]1C#N
0.0, 20.6 ± 0.9, 33.5 ± 0.8, 52.6 ± 2.1

O[SiH]1CCC1 < CC[SiH]1CO1 < OC[SiH]1CC1
0.0, 31.1 ± 0.3, 57.1 ± 0.3